Computed reactions, easiest found (electronic energies, gas phase; reactants and products apart; from a machine-learned potential)

# CC1=C=NC(=O)CN1

| product | reaction energy (kcal/mol) | barrier (kcal/mol) |
|---|---|---|
| CC1(C#N)NCC1=O | -26.3 ± 0.6 | 30.6 ± 0.6 |
| C=N.CC#CN=C=O | 8.1 ± 0.6 | 33.0 ± 0.6 |
| C=C1NCC2(O)N=C12 | 27.2 ± 0.6 | 59.2 ± 0.6 |

# C/C=C1/CC1=N.CNC(S)CCl

| product | reaction energy (kcal/mol) | barrier (kcal/mol) |
|---|---|---|
| C/C=C(/C)C#N.C[NH2+]C([S-])CCl | -36.4 ± 0.8 | 22.1 ± 0.9 |
| CCC1=C(NSC(CCl)NC)C1 | -6.8 ± 0.8 | 52.1 ± 2.2 |

# CCC(O)(Br)[SiH2]OC

| product | reaction energy (kcal/mol) | barrier (kcal/mol) |
|---|---|---|
| CCC(=O)[SiH](Br)OC.[H][H] | -8.4 ± 0.6 | 24.8 ± 0.6 |
| Br.CCC(=O)[SiH2]OC | 14.3 ± 0.6 | 25.2 ± 0.6 |
| C/C=C(/Br)[SiH2]OC.O | 12.6 ± 0.6 | 61.8 ± 0.6 |

# N/C(S)=C\CCF

| product | reaction energy (kcal/mol) | barrier (kcal/mol) |
|---|---|---|
| [NH3+]/C([S-])=C\CCF | 19.4 ± 0.5 | 32.8 ± 0.5 |
| NC(=S)CCCF | -15.7 ± 0.5 | 40.1 ± 0.5 |
| C=C/C=C(\N)S.F | 9.2 ± 0.5 | 59.3 ± 0.5 |
| N=C(S)CCCF | -5.2 ± 0.5 | 63.7 ± 0.5 |
| N=C=CCCF.S | 27.9 ± 0.5 | 65.4 ± 0.5 |
| F.SC1=CCCN1 | 3.2 ± 0.5 | 67.4 ± 0.5 |